Easiest reactions found, calculated (electronic energies, gas phase; relative to the pair in contact; products in contact; closed-shell steps only)

C=CCl.C[C+](C)C
→ CC(C)CC[CH+]Cl: barrier 0.91 ± 0.02 eV   energy change 0.01 ± 0.02 eV

C=CC=O.C=C[O-]
→ O=CCC/C=C/[O-]: barrier 0.31 ± 0.01 eV   energy change -0.55 ± 0.01 eV
→ C=COC/C=C/[O-]: barrier 0.34 ± 0.01 eV   energy change -0.03 ± 0.01 eV

C=CC(F)(F)F.[OH-]
→ C=[C-]C(F)(F)F.O: barrier 0.03 ± 0.02 eV   energy change -0.18 ± 0.02 eV
→ O.[CH-]=CC(F)(F)F: barrier 0.15 ± 0.02 eV   energy change 0.05 ± 0.02 eV

C=Cc1cccs1.[Br-]
→ C=C/C([S-])=C/C=C/Br: barrier 2.40 ± 0.02 eV   energy change 1.65 ± 0.03 eV
→ C=C/C(Br)=C\C=C/[S-]: barrier 2.78 ± 0.02 eV   energy change 1.59 ± 0.03 eV
→ Br.C=CC#C/C=C\[S-]: barrier 3.06 ± 0.02 eV   energy change 2.78 ± 0.02 eV
→ C=CBr.[c-]1cccs1: barrier 3.87 ± 0.03 eV   energy change 3.21 ± 0.03 eV